Calculated relative energies of isomers, kJ/mol (gas phase, electronic energies; best shapes found)

CCNC1(O)C=COC1  0
C=C1OC1(CO)NCC  101 ± 3
C#CC(O)(CO)NCC  102 ± 3

CC1OC=CC1=O  0
Cc1occc1O  22 ± 1
C=CC(=O)C(C)=O  34 ± 1
C=CC(=O)CC=O  50 ± 1
CC1O/C1=C/C=O  149 ± 1
CC1OC=C=C1O  228 ± 1

C/C(=N\S)C(=N)N  0
CC1NSNC1=N  44 ± 9
CC(N=S)C(=N)N  95 ± 9
CC([NH+]=S)C(=N)[NH-]  216 ± 9

C=C(O)C(C)(NC)OC  0
CONC(C)(C)C(C)=O  64 ± 3
C=C(O)C(C)(C)NOC  110 ± 3